Lowest calculated barriers found (gas phase, no zero-point energy; reactants and products apart; closed-shell steps only; machine-learned potential)

CCC[C@@H](C)[C@H](C)C[SiH2]C

| product | reaction energy (kcal/mol) | barrier (kcal/mol) |
|---|---|---|
| CC[C@H]([SiH2]C)[C@@H](C)C(C)C | 3 ± 1 | 93 ± 1 |
| C/C=C/[SiH2]C.CCCCC | 20 ± 1 | 104 ± 1 |
| C=CC.CCC(C)C[SiH2]C | 23 ± 1 | 131 ± 2 |

CCB1CO1.N[C@]12C[C@]1(F)C2

| product | reaction energy (kcal/mol) | barrier (kcal/mol) |
|---|---|---|
| CCB(O)CN[C@]12C[C@]1(F)C2 | -45 ± 1 | 33 ± 1 |